Calculated reactions, lowest barriers found (gas phase, electronic energies; reactants and products apart; closed-shell steps only; ±0.8 kcal/mol)

product, barrier, reaction energy (kcal/mol)

# C=C=C(CC=C)C(C)(C)CN
C=C=C1CCCNCC1(C)C	91.6	-14.0
C=C=C(CC=C)C(C)C.C=N	104.7	21.9

---

# C=C(F)NO.NC(F)=C=C=O
NC(F)(C=C=O)C/C(F)=N\O	26.5	-39.6
C/C(F)=N\O.N=C(F)C=C=O	34.9	-27.1